Computed reactions, easiest found (gas phase, no zero-point energy; reactants and products apart; from a machine-learned potential, ±0.03 eV)

reaction, reaction energy, barrier (eV)
C=C1CC[C@](F)(Cl)[C@H](O)[Si@H]1C -> C/[SiH]=C(/C)CCC(F)(Cl)C=O | +1.57 | 2.12
C=C1CC[C@](F)(Cl)[C@H](O)[Si@H]1C -> C=C1CCC(Cl)=C(O)[SiH]1C.F | +0.28 | 2.61
C=C1CC[C@](F)(Cl)[C@H](O)[Si@H]1C -> C=C1CC=C(Cl)[C@H](O)[Si@H]1C.F | +0.75 | 2.70
C=C1CC[C@](F)(Cl)[C@H](O)[Si@H]1C -> C[Si@@H]1[C@H]2O[C@]1(C)CC[C@]2(F)Cl | +0.48 | 3.13
C=C1CC[C@](F)(Cl)[C@H](O)[Si@H]1C -> C=C1CCC(F)(Cl)C=[Si]1C.O | +1.10 | 3.41
C=C1CC[C@](F)(Cl)[C@H](O)[Si@H]1C -> C=C(CC[C@H](F)Cl)[Si@H](C)C=O | +0.80 | 4.36
BrC1N=CON1.N/C=C\OCCl -> N=C[C@H](OCCl)[C@H]1N[C@H](Br)NO1 | -0.48 | 1.60
BrC1N=CON1.N/C=C\OCCl -> N=C(Br)N(C=O)C(N)COCCl | -2.63 | 1.92
CPC1=C(N)S1.N/C=C(\Cl)CN -> CP[C@]1([C@@H](N)[C@H](Cl)CN)SC1=N | -1.66 | 1.07
CPC1=C(N)S1.N/C=C(\Cl)CN -> CP[C@H]1S[C@]1(N)N/C=C(\Cl)CN | -1.68 | 1.48